Computed reactions, easiest found (electronic energies, gas phase; reactants and products apart; closed-shell steps only)

reactant: C=C(P)/C=C\S.CC(N)(S)Br
product: C/C(P)=C\[C@@H](S)S[C@@](C)(N)Br
barrier: 141 ± 3 kJ/mol
reaction energy: -83 ± 3 kJ/mol

reactant: C=C(P)/C=C\S.CC(N)(S)Br
product: CC(N)(Br)SC/C(P)=C\CS
barrier: 152 ± 3 kJ/mol
reaction energy: -86 ± 3 kJ/mol

* * *

reactant: C=C/C=C/Cl.CNC(=N)OO
product: C/N=C(\NC(C)/C=C/Cl)OO
barrier: 187 ± 3 kJ/mol
reaction energy: -57 ± 3 kJ/mol

reactant: C=C/C=C/Cl.CNC(=N)OO
product: CNC(=N)OOC(C)/C=C/Cl
barrier: 206 ± 3 kJ/mol
reaction energy: -63 ± 3 kJ/mol

* * *

reactant: N#CSC1=C(F)CSNO1
product: N#CS/C([O-])=C(\F)C[S+]=N
barrier: 57 ± 3 kJ/mol
reaction energy: +4 ± 9 kJ/mol

* * *

reactant: C=C(CSCO)/C(N)=C/C
product: C=C(C)/C(N)=C/C.OC=S
barrier: 161 ± 3 kJ/mol
reaction energy: +25 ± 3 kJ/mol

reactant: C=C(CSCO)/C(N)=C/C
product: C=C(CS)/C(N)=C/C.C=O
barrier: 219 ± 3 kJ/mol
reaction energy: +81 ± 3 kJ/mol

reactant: C=C(CSCO)/C(N)=C/C
product: C=C(CO)/C(N)=C/C.C=S
barrier: 250 ± 3 kJ/mol
reaction energy: +114 ± 3 kJ/mol

reactant: C=C(CSCO)/C(N)=C/C
product: CC/C(N)=C1/CSC(O)C1
barrier: 276 ± 3 kJ/mol
reaction energy: -82 ± 3 kJ/mol

reactant: C=C(CSCO)/C(N)=C/C
product: C/C=C(\N)C1COCSC1
barrier: 285 ± 3 kJ/mol
reaction energy: -35 ± 3 kJ/mol

* * *

reactant: C/C(C=O)=C\Cl.NC(O)CCS
product: C/C(=C\Cl)[C@@H](O)O[C@H](N)CCS
barrier: 159 ± 4 kJ/mol
reaction energy: -39 ± 4 kJ/mol

reactant: C/C(C=O)=C\Cl.NC(O)CCS
product: C[C@@H](C=O)[C@@H](Cl)SCC[C@@H](N)O
barrier: 193 ± 4 kJ/mol
reaction energy: -69 ± 4 kJ/mol

reactant: C/C(C=O)=C\Cl.NC(O)CCS
product: C[C@@](C=O)(CCl)SCC[C@@H](N)O
barrier: 204 ± 4 kJ/mol
reaction energy: -67 ± 4 kJ/mol

reactant: C/C(C=O)=C\Cl.NC(O)CCS
product: C[C@@](C=O)(CCl)O[C@H](N)CCS
barrier: 251 ± 4 kJ/mol
reaction energy: -39 ± 4 kJ/mol

reactant: C/C(C=O)=C\Cl.NC(O)CCS
product: C[C@@](C=O)(CCl)N[C@@H](O)CCS
barrier: 269 ± 4 kJ/mol
reaction energy: -59 ± 4 kJ/mol

* * *

reactant: C=C(O)/C(=C/S)C(C)C
product: CC(C)C1=C(O)CC1S
barrier: 155 ± 3 kJ/mol
reaction energy: +22 ± 3 kJ/mol